Lowest calculated barriers found (gas phase, no zero-point energy; relative to separate molecules; closed-shell steps only; ±0.9 kcal/mol)

Reactions of C=CNC1CC1.NC1(N)OC1O
→ N[C@]1(NCCNC2CC2)O[C@@H]1O: Ea = 76.1 kcal/mol, ΔE -11.3 kcal/mol